Calculated reactions, lowest barriers found (electronic energies, gas phase; products apart; closed-shell steps only; from a machine-learned potential)

product, reaction energy, barrier (kJ/mol)

Reactions of CCC#C/C(O)=C/S
CCC=C=C([O-])C=[SH+]	138 ± 9	300 ± 2  ([1,4] hydrogen shift)
OC(=C=C1CC1)CS	104 ± 2	341 ± 2

Reactions of C=CC1=C=CCNCN1
C1=C2CC=C2NCNC1	-86 ± 3	116 ± 3  (ring closure (ring of 4))
C=CC(N)=C=CCN=C	-6 ± 3	212 ± 3
C#CC(C=C)NCN=C	52 ± 3	228 ± 3
C=CC(=N)/C=C/CN=C	-70 ± 3	231 ± 3

Reactions of CC(C)/N=C1/CO1
C=O.[C-]#[N+]C(C)C	15 ± 2	105 ± 2  (retro-[2+1] cycloaddition)
CC(C)N1CC1=O	-34 ± 2	137 ± 9  ([1,3] shift of a group)

Reactions of COCCC(OC)(OC)C1CC1
C/C=C/C(CCOC)(OC)OC	-25 ± 2	306 ± 9
C=O.CCC(OC)(OC)C1CC1	27 ± 2	363 ± 2  (loss of formaldehyde)

Reactions of C=C(C)CC(C)(C)NC
C=C(C)C.CN=C(C)C	53 ± 3	204 ± 3
CNC(C)(C)[C@H]1C[C@H]1C	38 ± 3	348 ± 9
C.C=C(C)C/C(C)=N\C	46 ± 3	350 ± 9  (loss of methane)
C.C=C(C)/C=C(\C)NC	54 ± 3	405 ± 3  (loss of methane)
CN[C@]1(C)CC[C@H](C)C1	-61 ± 3	445 ± 3
C=C(C)C(C)(CC)NC	4 ± 3	495 ± 3

Reactions of C=C(C)/C(F)=N\CCl
C=N/C(F)=C(/C)CCl	5 ± 2	143 ± 2  ([1,5] shift of a group)
CC(C)=C(F)/N=C\Cl	-3 ± 2	163 ± 2  ([1,5] hydrogen shift)
C[C@H]1C[C@]1(F)/N=C\Cl	48 ± 2	263 ± 9

Reactions of COC(CCN)OC
C=CC(OC)OC.N	63 ± 2	281 ± 2  (loss of ammonia)
COC.NCCC=O	43 ± 2	323 ± 2
C=O.COCCCN	71 ± 2	363 ± 3  (loss of formaldehyde)
C=N.COC(C)OC	85 ± 2	368 ± 9
C.COC(=O)CCN	-92 ± 2	368 ± 9  (loss of methane)
COC(OC)C(C)N	-12 ± 2	479 ± 2

Reactions of C#CC(N)(F)C#N
C#CC(=N)C#N.F	34 ± 2	199 ± 2  (loss of hydrogen fluoride)
C#CC1(N)N=C1F	139 ± 2	203 ± 2
C#CC(=N)F.[C-]#[NH+]	118 ± 2	242 ± 2
C#C.N#CC(=N)F	73 ± 2	376 ± 2  (loss of acetylene)
C=C1NC1(F)C#N	29 ± 2	396 ± 2